Loss of hydrogen sulfide, calculated barrier and reaction energy (gas phase, no zero-point energy; products apart; closed-shell steps only; machine-learned potential)

(barrier, reaction energy; kJ/mol)
- CCO/C(=N/O)N(C)C(O)S → CCO/C(=N/O)N(C)C=O.S: 115 ± 3, -14 ± 3
- C=C(NC(C)S)[SiH2]C → C=C(/N=C/C)[SiH2]C.S: 175 ± 2, 72 ± 2
- O=C=CC1(S)C=NCC1 → O=C=CC1=CN=CC1.S: 183 ± 3, 49 ± 3
- OCNCC(S)S → OCNCC=S.S: 196 ± 2, 85 ± 2
- COC(=S)C(C)(O)S → COC(=S)C(C)=O.S: 200 ± 2, 55 ± 2
- C/C(Cl)=C(/C)CS → C=C(C)C(=C)Cl.S: 224 ± 2, 80 ± 2
- COON(C=N)NCS → C=NN(C=N)OOC.S: 224 ± 3, 56 ± 3
- CC(C)(S)C1(C=O)CCC1=O → C=C(C)C1(C=O)CCC1=O.S: 269 ± 3, 86 ± 3
- C#C[Si@@H](C)[C@](C)(S)CC → C#C[SiH](C)C(=C)CC.S: 274 ± 3, 87 ± 3
- CCO[C@@](C)(O)[C@](C)(F)S → C=C(F)C(C)(O)OCC.S: 281 ± 3, 104 ± 3
- C/C(O)=C/C(=S)S → CC(O)=C=C=S.S: 312 ± 9, 180 ± 2
- C#C[Si@@H](C)[C@](C)(S)CC → C#C/[Si](C)=C(/C)CC.S: 342 ± 3, 171 ± 3